Isomers, calculated energies in kcal/mol (gas phase, electronic energies; best shapes found; from a machine-learned potential, ±0.8 kcal/mol)

| isomer | energy |
|---|---|
| CC/C(NC(=O)F)=C(/S)OC | 0 |
| CC/C(N)=C(\OC)SC(=O)F | 6 |
| CCC(/N=C(/O)F)C(=S)OC | 7 |
| CCC(=N)C(OC)SC(=O)F | 9 |
| CCC1=C(OC)SC(O)(F)N1 | 12 |

---

| isomer | energy |
|---|---|
| C=C(N)C(Br)CC | 0 |
| CCCC(=N)CBr | 1 |
| CC/C=C(/N)CBr | 3 |
| CC/[C-]=C(/[NH3+])CBr | 69 |